Easiest reactions found, calculated (electronic energies, gas phase; reactants and products apart; closed-shell steps only)

Start: C[Si](C)(Cl)CC(=O)O.O

| product | barrier (kcal/mol) | reaction energy (kcal/mol) | kind |
|---|---|---|---|
| C[Si](C)(C)Cl.O=C(O)O | 83.4 ± 0.6 | -1.8 ± 0.6 |  |

Start: CC1=CC(O)=CC1Br

| product | barrier (kcal/mol) | reaction energy (kcal/mol) | kind |
|---|---|---|---|
| CC1C=C(O)C=C1Br | 35.8 ± 0.6 | 2.8 ± 0.6 | [1,5] hydrogen shift |
| CC1=C(Br)CC(O)=C1 | 39.4 ± 0.6 | 0.6 ± 0.6 | [1,5] hydrogen shift |
| C=C1C=C(O)CC1Br | 78.2 ± 0.6 | 0.6 ± 0.6 | [1,5] hydrogen shift |
| C=C(C)C(Br)C=C=O | 88.3 ± 0.6 | 15.6 ± 0.6 |  |
| CC1(Br)C=CC(=O)C1 | 88.7 ± 0.6 | -11.4 ± 0.6 |  |

Start: C[Si](C)(Cl)CCF.O=[O+][O-]

| product | barrier (kcal/mol) | reaction energy (kcal/mol) | kind |
|---|---|---|---|
| COOO[Si](C)(Cl)CCF | 33.3 ± 2.1 | -63.0 ± 0.7 |  |

Start: C[Si](C)(Cl)CCC#N.F

| product | barrier (kcal/mol) | reaction energy (kcal/mol) | kind |
|---|---|---|---|
| CCC#N.C[Si](C)(F)Cl | 42.4 ± 0.6 | -36.6 ± 0.6 |  |
| C[Si](C)(Cl)CCC(=N)F | 46.3 ± 0.6 | -4.1 ± 0.6 | addition |

Start: NC1OCCC1=C=C=O

| product | barrier (kcal/mol) | reaction energy (kcal/mol) | kind |
|---|---|---|---|
| N=CC(=C=C=O)CCO | 52.2 ± 0.6 | 6.5 ± 0.6 |  |
| N/C=C(\C=C=O)CC=O | 61.7 ± 2.1 | -14.4 ± 0.6 |  |
| [NH2+]=C/C(C#C[O-])=C\CO | 67.2 ± 0.6 | 26.9 ± 0.6 |  |
| OC#C[C@]12CCO[C@H]1N2 | 68.3 ± 0.7 | 30.8 ± 0.6 |  |
| O=C1C=C2CCOC2N1 | 73.9 ± 0.7 | -40.0 ± 0.6 |  |
| NC1OCC=C1C#CO | 77.3 ± 0.6 | 14.6 ± 0.6 | [1,5] hydrogen shift |

Start: N#CC=C=CO

| product | barrier (kcal/mol) | reaction energy (kcal/mol) | kind |
|---|---|---|---|
| N#C/C=C\C=O | 46.8 ± 0.4 | -23.8 ± 0.4 | [1,3] hydrogen shift |
| N#C/C=C/C=O | 47.9 ± 0.4 | -24.2 ± 0.4 | [1,3] hydrogen shift |
| C#CC=O.[C-]#[NH+] | 53.5 ± 0.4 | 37.7 ± 0.4 |  |
| N#C/C=C\[C]O | 57.4 ± 0.4 | 26.1 ± 0.4 | [1,2] hydrogen shift |
| N=C=CC#CO | 80.5 ± 0.5 | 30.1 ± 0.4 | [1,5] hydrogen shift |
| N#CC#CCO | 84.4 ± 0.4 | 2.0 ± 0.4 | [1,3] hydrogen shift |